Computed reactions, easiest found (electronic energies, gas phase; products apart; closed-shell steps only; from a machine-learned potential)

From FCC1CCCPO1
1. C=C1CCCPO1.F; activation energy 65.8 ± 0.6 kcal/mol, reaction energy 9.9 ± 0.6 kcal/mol
2. OPCCC/C=C/F; activation energy 71.1 ± 0.6 kcal/mol, reaction energy 13.4 ± 0.6 kcal/mol
3. OC(CF)CCC=P; activation energy 77.8 ± 0.6 kcal/mol, reaction energy 29.0 ± 0.6 kcal/mol
4. OPCC/C=C/CF; activation energy 78.5 ± 0.6 kcal/mol, reaction energy 13.0 ± 0.6 kcal/mol
5. O=PCCCCCF; activation energy 82.1 ± 2.1 kcal/mol, reaction energy 4.6 ± 0.6 kcal/mol
6. O=C(CF)CCCP; activation energy 83.4 ± 0.6 kcal/mol, reaction energy 18.9 ± 0.6 kcal/mol
7. FC1CCCCPO1; activation energy 92.4 ± 0.6 kcal/mol, reaction energy -3.0 ± 0.6 kcal/mol


From CCCC1N/C(=C/F)O1
1. CCC/C=[NH+]/C([O-])=C/F; activation energy 30.5 ± 0.7 kcal/mol, reaction energy -0.5 ± 0.6 kcal/mol
2. CCC/C=[NH+]\C([O-])=C\F; activation energy 32.9 ± 0.6 kcal/mol, reaction energy 3.2 ± 0.6 kcal/mol
3. CCCC=O.N=C=CF; activation energy 53.6 ± 0.6 kcal/mol, reaction energy 15.0 ± 0.6 kcal/mol
4. CCC/C=N\C(O)=C\F; activation energy 85.7 ± 0.6 kcal/mol, reaction energy -14.2 ± 0.6 kcal/mol